Lowest calculated barriers found (gas phase, electronic energies; products apart, ions in contact; from a machine-learned potential)

reaction, reaction energy, barrier (kcal/mol)
CC(=N)CC(C)(F)CS -> C[C@@]1(F)CS[C@@](C)(N)C1 | -10.3 ± 0.6 | 34.6 ± 0.6
CC(=N)CC(C)(F)CS -> C/C(F)=C\S.C=C(C)N | 31.2 ± 0.6 | 57.2 ± 0.6
CC(=N)CC(C)(F)CS -> CC(=N)/C=C(/C)CS.F | 15.6 ± 0.6 | 60.7 ± 0.6
CC(=N)CC(C)(F)CS -> CC(=N)C/C(C)=C\S.F | 16.2 ± 0.6 | 61.3 ± 0.6
CC(=N)CC(C)(F)CS -> C[C@@H]1C[C@](C)(F)CSN1 | -1.8 ± 0.6 | 83.3 ± 0.6
CC(=N)CC(C)(F)CS -> CC(=N)SCC(C)(C)F | -0.9 ± 0.6 | 94.4 ± 0.7
CC(=N)CC(C)(F)CS -> C.CC(F)(CS)CC#N | 5.7 ± 0.6 | 100.4 ± 0.6
CC(C)(F)C(C)(F)C(=S)Cl -> C/C(F)=C(\S)Cl.C=C(C)F | 29.0 ± 0.7 | 51.6 ± 0.7
CC(C)(F)C(C)(F)C(=S)Cl -> C=C(C)C(C)(F)C(=S)Cl.F | 15.4 ± 0.7 | 60.2 ± 0.7
CC(C)(F)C(C)(F)C(=S)Cl -> C=C(C(=S)Cl)C(C)(C)F.F | 12.3 ± 0.7 | 64.2 ± 0.8
CC(C)(F)C(C)(F)C(=S)Cl -> C=C(F)C(C)(C)F.S[C]Cl | 68.6 ± 0.7 | 77.6 ± 0.7
CC(C)(F)C(C)(F)C(=S)Cl -> C[C@]1(F)[C@@](C)(F)C[C@@]1(S)Cl | 6.1 ± 0.7 | 79.1 ± 0.7
C/C=C/C(=C/NC)COC -> C=C(/C=C/C)/C=N/C.CO | 11.3 ± 0.7 | 39.1 ± 0.7
C/C=C/C(=C/NC)COC -> C=C/C=C(\CNC)COC | 7.5 ± 0.7 | 70.4 ± 0.7
CC=C=NC(O)NC -> CCC#N.CNC=O | -29.5 ± 0.6 | 16.9 ± 0.6
CC=C=NC(O)NC -> C/N=C\O.CCC#N | -14.4 ± 0.6 | 22.3 ± 0.6
CC=C=NC(O)NC -> CC=C=N.CNC=O | -2.0 ± 0.6 | 31.8 ± 0.6
CC=C=NC(O)NC -> CC=C=NC=O.CN | 12.8 ± 0.6 | 38.4 ± 0.6
CC=C=NC(O)NC -> CC=C=N/C=N\C.O | 11.8 ± 0.6 | 54.5 ± 0.6
CC=C=NC(O)NC -> CC#C/N=C/NC.O | 12.5 ± 0.6 | 59.3 ± 0.7
CC#C/C=C(\[O-])C[N+](=O)[O-] -> CC#C/C=C1/CO1.O=N[O-] | 33.5 ± 0.8 | 36.7 ± 0.8
CC#C/C=C(\[O-])C[N+](=O)[O-] -> CC#C/C=C(/CN=O)O[O-] | 70.1 ± 0.7 | 72.7 ± 0.7
CCCCC1(OC)CN1C -> [CH2-]/[N+](C)=C(\CCCC)OC | 24.2 ± 0.7 | 43.0 ± 0.7
CCCCC1(OC)CN1C -> C=NC(C)(CCCC)OC | -16.8 ± 0.7 | 64.8 ± 2.1
CCCCC1(OC)CN1C -> CCCCC/C(=N/C)OC | -22.6 ± 0.7 | 75.2 ± 2.1
C=NC(=C)C(O)(O)CC -> CCC(O)(O)C1=NCC1 | 0.6 ± 0.6 | 38.3 ± 0.6
C=NC(=C)C(O)(O)CC -> C=NC(=C)C(=O)CC.O | 6.9 ± 0.6 | 44.0 ± 0.6
C=NC(=C)C(O)(O)CC -> C=C=NC.CCC(=O)O | 3.5 ± 0.6 | 53.9 ± 0.7
C=NC(=C)C(O)(O)CC -> C=C1NCOC1(O)CC | -7.5 ± 0.6 | 62.5 ± 0.6
C=NC(=C)C(O)(O)CC -> C=C=NC.CC=C(O)O | 30.2 ± 0.6 | 67.1 ± 0.6
C=NC(=C)C(O)(O)CC -> C/N=C1\CCCC1(O)O | -19.6 ± 0.6 | 70.8 ± 2.1
C[C@@H]1C[Si@H]1SO -> C=CC.O[SiH]=S | -48.4 ± 0.4 | 28.1 ± 2.0
C[C@@H]1C[Si@H]1SO -> CCC[SiH]=S=O | 4.5 ± 0.4 | 38.7 ± 0.4
C[C@@H]1C[Si@H]1SO -> CC1C[Si]1=S.O | -6.3 ± 0.4 | 52.2 ± 0.4